Computed reactions, easiest found (electronic energies, gas phase; products apart; closed-shell steps only)

Start: C=CC(C)(C#CSCl)CO

| product | barrier (kcal/mol) | reaction energy (kcal/mol) |
|---|---|---|
| C/C=C(\C)C#CSCl.C=O | 42 ± 1 | 14 ± 1 |
| C/C=C(/C)C#CSCl.C=O | 42 ± 1 | 13 ± 1 |
| C=CC(C)=C=CSCl.C=O | 42 ± 1 | 13 ± 1 |
| C=CC(C)(CO)C(Cl)=C=S | 47 ± 2 | -12 ± 1 |
| C=CC1(C)CO/C1=C/SCl | 70 ± 1 | -14 ± 1 |

Start: CCCC(C=O)OC(=O)Br

| product | barrier (kcal/mol) | reaction energy (kcal/mol) |
|---|---|---|
| CC/C=C\C=O.O=C(O)Br | 50 ± 1 | 14 ± 1 |
| CCCC1=COC(O)(Br)O1 | 55 ± 1 | 11 ± 1 |
| CCCC=C=O.O=C(O)Br | 66 ± 1 | 15 ± 1 |
| CCC/C(=C\O)OC(=O)Br | 72 ± 1 | 10 ± 1 |

Start: C/C=C/C(F)(CC)OC

| product | barrier (kcal/mol) | reaction energy (kcal/mol) |
|---|---|---|
| C/C=C(/C=C/C)OC.F | 51 ± 1 | 18 ± 1 |
| C=O.CC/C=C(\F)CC | 53 ± 1 | 18 ± 1 |
| CC=C=C(CC)OC.F | 54 ± 1 | 31 ± 1 |
| C=O.CC/C=C(/F)CC | 55 ± 1 | 19 ± 1 |
| C=C.CC/C=C(\F)OC | 68 ± 1 | 33 ± 1 |
| CC[C@H]1CC[C@@]1(F)OC | 75 ± 2 | 3 ± 1 |
| C=C/C=C(/F)CC.CO | 88 ± 1 | 23 ± 1 |

Start: N#CC(N=C=CO)SCN

| product | barrier (kcal/mol) | reaction energy (kcal/mol) |
|---|---|---|
| N#CC(O)N=C=CSCN | 27 ± 1 | -4 ± 1 |
| N#C/C=N/C=C\O.NC=S | 35 ± 1 | -17 ± 1 |
| N=C=CN=C=CO.NC=S | 57 ± 1 | 30 ± 1 |
| N#CC(/N=C\C=O)SCN | 63 ± 1 | -13 ± 1 |

Start: CC#CC(F)C(C)=O

| product | barrier (kcal/mol) | reaction energy (kcal/mol) |
|---|---|---|
| C=C=C1[C@H](F)[C@@]1(C)O | 56 ± 1 | 33 ± 1 |
| Cc1cc(F)c(C)o1 | 61 ± 1 | -29 ± 1 |
| CC1=C=C(F)C(C)O1 | 64 ± 1 | 26 ± 1 |
| CC#C/C(F)=C(/C)O | 68 ± 1 | 4 ± 1 |
| CC1=C=CC(C)(F)O1 | 70 ± 1 | 32 ± 1 |
| C=C(O)C(F)C#CC | 72 ± 1 | 11 ± 1 |
| C=C=O.CC=C=CF | 73 ± 1 | 31 ± 1 |

Start: CN=C=C=C(Cl)CN

| product | barrier (kcal/mol) | reaction energy (kcal/mol) |
|---|---|---|
| CNC1=C=C(Cl)CN1 | 49 ± 1 | -7 ± 1 |
| C=N[C]/C=C(/Cl)CN | 56 ± 1 | 6 ± 1 |
| C/N=C\C#CCl.C=N | 57 ± 1 | 28 ± 1 |
| CNC#C/C(Cl)=C/N | 65 ± 1 | -6 ± 1 |
| C/N=C1\C=C(Cl)CN1 | 66 ± 1 | -43 ± 1 |
| C/N=C1/C=C(Cl)CN1 | 73 ± 1 | -44 ± 1 |